Retro-[2+2] cycloaddition: 10 computed examples (gas phase, no zero-point energy; products apart; closed-shell steps only)

barrier, reaction energy in kcal/mol
- OC1NNS1 → N=N.OC=S: 47.7 ± 0.5, -3.5 ± 0.3
- CO[C@@H]1C(=O)C[C@H]1C → C=CC.COC=C=O: 50.4 ± 0.4, 38.7 ± 0.3
- C/C=C1/[C@@H]([SiH2]Cl)O[C@]1(O)Cl → CC=C=C[SiH2]Cl.O=C(O)Cl: 59.9 ± 0.7, -1.6 ± 0.7
- COC1(C)C=NN1 → C#N.COC(C)=N: 42.2 ± 2.1, -33.1 ± 0.5
- C[C@@H]1NSN2CO[C@H]12 → C=O.CC1C=NSN1: 45.3 ± 0.6, 3.6 ± 0.6
- CC(C)C1=COC1 → C#CC(C)C.C=O: 77.6 ± 0.3, 17.5 ± 0.3
- CO[C@@H]1C(=O)C[C@H]1C → C/C=C/OC.C=C=O: 45.7 ± 0.3, 21.3 ± 0.3
- FCC1PC(=S)S1 → FCC=S.P=C=S: 54.8 ± 0.5, 37.9 ± 0.5
- CCC[SiH2][C@@]1(C)C[C@H](C)O1 → C=CC.CCC[SiH2]C(C)=O: 61.9 ± 2.1, 9.4 ± 0.7
- CCC1O/C(=C(\N)P)C1=S → CCC=O.NC(P)=C=C=S: 73.6 ± 0.7, 20.0 ± 0.7